Calculated reaction path (gas phase, no zero-point energy; from a machine-learned potential, ±3 kJ/mol)

CO[C@@]1(O)C[C@@H]1CN=O → CO.O=NCC1CC1=O (loss of methanol)

Reactant (Å):
C 1.761 2.148 0.254
O 1.564 0.759 0.496
C 0.257 0.368 0.290
O -0.646 0.864 1.220
C -0.257 0.224 -1.096
C 0.090 -1.011 -0.260
C -1.035 -1.881 0.223
N -1.495 -2.698 -0.933
O -2.588 -2.376 -1.331
H 1.136 2.751 0.910
H 2.807 2.350 0.453
H 1.529 2.392 -0.784
H -0.361 0.559 2.086
H -1.306 0.422 -1.257
H 0.408 0.471 -1.908
H 1.008 -1.515 -0.525
H -1.867 -1.288 0.601
H -0.684 -2.589 0.974

Transition state (Å), 209 kJ/mol above it:
C 1.796 2.056 0.193
O 1.444 0.830 0.857
C -0.004 0.284 0.515
O -0.566 0.634 1.639
C -0.445 0.348 -0.897
C -0.035 -0.993 -0.242
C -1.115 -1.974 0.124
N -1.528 -2.652 -1.131
O -2.593 -2.261 -1.549
H 0.944 2.731 0.185
H 2.627 2.489 0.739
H 2.105 1.820 -0.820
H 0.774 1.007 1.746
H -1.502 0.525 -1.049
H 0.207 0.724 -1.672
H 0.901 -1.405 -0.588
H -1.967 -1.467 0.575
H -0.724 -2.745 0.787

Product (Å), at +83 kJ/mol:
C 2.365 2.141 0.029
O 2.107 0.859 0.582
C -0.679 0.248 0.778
O -0.722 0.777 1.850
C -0.879 0.347 -0.668
C -0.442 -0.992 0.025
C -1.459 -2.100 0.104
N -1.540 -2.708 -1.250
O -2.534 -2.378 -1.851
H 1.456 2.743 -0.031
H 3.115 2.686 0.602
H 2.747 1.980 -0.975
H 1.789 0.982 1.479
H -1.893 0.394 -1.045
H -0.128 0.855 -1.258
H 0.589 -1.278 -0.132
H -2.444 -1.727 0.389
H -1.126 -2.879 0.787

Changing bonds at start, saddle and product (Å; atoms numbered as listed): O2-C3 1.38, 1.58, 2.86; O4-H13 0.96, 1.40, 2.55; O2-H13 2.50, 1.13, 0.96


CC(=O)CC1CO1.[Br-] → CC(=O)CC([O-])CBr

Reactant (Å):
C 0.370 -1.602 1.371
O 1.013 -1.358 0.109
C 0.862 -0.269 1.026
C -0.099 0.828 0.635
C 0.301 1.441 -0.688
C -0.255 0.758 -1.903
O 1.034 2.411 -0.755
H 0.947 -2.221 2.047
H -0.699 -1.781 1.301
H 1.811 0.059 1.441
H -0.067 1.605 1.399
H -1.106 0.411 0.565
H -1.345 0.727 -1.830
H 0.074 1.263 -2.807
H 0.068 -0.283 -1.889
Br -3.224 -1.064 0.337

Transition state (Å), 79 kJ/mol above it:
C -0.346 -1.354 1.629
O 0.931 -1.311 0.149
C 0.376 -0.303 0.901
C -0.518 0.696 0.149
C 0.281 1.391 -0.918
C 0.500 0.601 -2.180
O 0.760 2.500 -0.761
H 0.225 -1.944 2.322
H -1.142 -1.837 1.090
H 1.084 0.255 1.529
H -0.920 1.424 0.851
H -1.334 0.130 -0.307
H -0.460 0.438 -2.674
H 1.179 1.126 -2.847
H 0.883 -0.378 -1.884
Br -1.815 -0.506 3.310

Product (Å), at +63 kJ/mol:
C -0.501 -1.283 1.778
O 0.927 -1.335 0.018
C 0.339 -0.438 0.823
C -0.587 0.592 0.089
C 0.220 1.392 -0.887
C 0.614 0.669 -2.143
O 0.591 2.532 -0.651
H 0.137 -1.973 2.317
H -1.286 -1.808 1.242
H 1.035 0.175 1.441
H -1.058 1.265 0.803
H -1.340 0.003 -0.442
H -0.277 0.458 -2.739
H 1.320 1.261 -2.721
H 1.024 -0.295 -1.814
Br -1.473 -0.289 3.247

Bond lengths, start to saddle to product (Å; atoms in order): C1-O2 1.44, 1.95, 2.27; C1-Br16 3.78, 2.39, 2.02


C1=C2CCNN2N1 → N=CC1=NNCC1 (ring opening)

Reactant (Å):
C -1.262 -1.371 0.126
N -0.784 -1.464 -1.217
N 0.501 -0.875 -0.712
C -0.177 -0.681 0.545
C 0.248 0.602 1.153
C 0.394 1.402 -0.167
N 0.806 0.429 -1.207
H -2.166 -1.786 0.535
H -0.612 -2.403 -1.573
H 1.202 0.515 1.674
H -0.492 1.033 1.821
H -0.574 1.821 -0.440
H 1.120 2.212 -0.114
H 1.811 0.439 -1.316

Transition state (Å), 27 kJ/mol above it:
C -1.213 -1.439 0.116
N -0.967 -1.576 -1.250
N 0.614 -0.804 -0.714
C -0.162 -0.657 0.466
C 0.174 0.635 1.133
C 0.477 1.461 -0.133
N 0.913 0.456 -1.123
H -1.986 -1.944 0.673
H -0.928 -2.553 -1.566
H 1.055 0.558 1.770
H -0.651 1.044 1.710
H -0.420 1.965 -0.493
H 1.262 2.199 0.013
H 1.846 0.527 -1.494

Product (Å), at -217 kJ/mol:
C -1.074 -1.625 -0.057
N -1.164 -2.553 -0.929
N 0.714 -0.393 -1.135
C -0.143 -0.502 -0.180
C -0.018 0.605 0.842
C 0.784 1.613 0.026
N 1.504 0.714 -0.887
H -1.695 -1.599 0.842
H -1.872 -3.224 -0.643
H 0.547 0.252 1.709
H -0.974 0.989 1.188
H 0.111 2.278 -0.526
H 1.479 2.206 0.613
H 1.818 1.114 -1.757

Bond lengths, start to saddle to product (Å; atoms in order): N2-N3 1.50, 1.84, 2.87